Calculated barriers for different R in [R]CS with boron trifluoride (gas phase, no zero-point energy; reactants and products apart; lowest routes found; ±0.5 kcal/mol)

R = methylthio: CSCS.FB(F)F → CSCSB(F)F.F

barrier, reaction energy (kcal/mol)
- H  30  29
- ethynyl  31  18
- isopropenyl  31  18
- chloro  32  19
- methylthio  33  18
- hydroxy  33  19